Isomers, calculated energies in kcal/mol (gas phase, no zero-point energy; best shapes found; machine-learned potential, ±0.6 kcal/mol)

isomer,energy
CC(=O)CC(C)CO,0
CC1COC(C)(C)O1,3
C=C(C)OC(C)CO,20

---

isomer,energy
CCBC#N,0
CBCC#N,1
[C-]#[N+]BCC,3
BC(C)C#N,16
BC(C)=C=N,27
CC1[BH-]2[NH+]=C21,44
BC1N=C1C,48

---

isomer,energy
N=C(C=O)CC(=S)CBr,0
O=CC1C/C(=C\Br)SN1,2
C/C(=C\Br)S/N=C\C=O,15

---

isomer,energy
CCSC(=S)CC,0
CCCC(=S)SC,0
C=C(SC)SCC,13

---

isomer,energy
O=C/C(O)=C(\S)C(=O)F,0
O=C(F)C(=S)/C(O)=C\O,3
O=C1COC(O)(F)C1=S,8
O=C(F)C(=S)C(=O)CO,10
O=C1COS/C1=C(/O)F,16
O=C(F)C1(S)OCC1=O,19
O=C(CO)C1(F)SC1=O,24

---

isomer,energy
COC1=C(C(=O)CO)[SiH2]1,0
CO/C=C1/[SiH-][O+]=C1CO,3
CO/C(CO)=C1/[SiH2]C1=O,12
COC1=[SiH]C/1=C(\O)CO,32

---

isomer,energy
C=C1CC(N)(F)C(CC)=N1,0
CCC1=C(F)NCC(C)=N1,9
CCC1(C(=N)F)CC(C)=N1,16
C=C(C)/N=C(/CC)C(=N)F,17
CCC(=C=N)/N=C(/C)CF,37

---

isomer,energy
O=C(CO)C(O)OC(F)(F)F,0
O/C=C(/O)C(O)OC(F)(F)F,11
OC/C(O)=C(/O)OC(F)(F)F,13

---

isomer,energy
C=C1BSCCC1(C)N,0
C=C(B=S)C(C)(N)CC,1
C[C@]12BSCC[C@@]1(C)N2,10
C=C(BSCC)C(C)=N,14
C=CBSCCC(C)=N,17
CC1=[BH-][S+]=CCC1(C)N,39

---

isomer,energy
CCC(=N)C(C)CO,0
C/C=C(/N)C(C)CO,4
CC/C(N)=C(\C)CO,4
CC[C@]1(N)OC[C@H]1C,6